Calculated start, saddle point and product (electronic energies, gas phase; from a machine-learned potential, ±1.5 kJ/mol)

CCCC(O)C1CC1 → C=CCC(O)CCC

Reactant (Å):
C 2.723 0.453 -1.815
C 1.365 -0.200 -1.605
C 0.812 0.063 -0.212
C -0.525 -0.609 0.058
O -1.514 -0.194 -0.877
C -0.970 -0.390 1.487
C -2.405 -0.568 1.874
C -1.796 0.809 1.858
H 3.108 0.262 -2.815
H 2.661 1.534 -1.682
H 3.453 0.076 -1.098
H 1.447 -1.279 -1.759
H 0.657 0.162 -2.350
H 0.697 1.142 -0.051
H 1.529 -0.281 0.539
H -0.425 -1.684 -0.116
H -1.505 0.765 -0.904
H -0.235 -0.699 2.219
H -3.094 -0.800 1.077
H -2.623 -1.015 2.832
H -2.120 1.474 1.073
H -1.594 1.293 2.802

Transition state (Å), 292 kJ/mol above it:
C 2.844 -0.397 -2.054
C 1.402 -0.710 -1.684
C 0.931 0.098 -0.484
C -0.518 -0.173 -0.098
O -1.403 0.132 -1.195
C -0.871 0.540 1.161
C -1.906 -0.007 2.053
C -2.458 0.575 3.223
H 3.177 -0.993 -2.902
H 2.957 0.655 -2.321
H 3.514 -0.599 -1.219
H 1.303 -1.774 -1.455
H 0.743 -0.516 -2.530
H 1.041 1.169 -0.691
H 1.568 -0.117 0.378
H -0.656 -1.247 0.045
H -1.354 1.080 -1.344
H -0.649 1.601 1.226
H -2.524 0.457 1.191
H -2.031 -1.082 1.961
H -2.334 1.626 3.440
H -3.132 -0.001 3.836

Product (Å), at -25 kJ/mol:
C 2.736 -0.694 -1.233
C 1.227 -0.822 -1.379
C 0.474 0.041 -0.377
C -1.035 -0.031 -0.534
O -1.446 0.457 -1.808
C -1.777 0.706 0.581
C -1.635 0.047 1.917
C -1.112 0.625 2.998
H 3.261 -1.326 -1.947
H 3.058 0.335 -1.397
H 3.056 -0.983 -0.231
H 0.932 -1.865 -1.239
H 0.922 -0.548 -2.390
H 0.781 1.088 -0.484
H 0.741 -0.255 0.640
H -1.347 -1.078 -0.532
H -1.165 1.374 -1.873
H -1.417 1.737 0.637
H -2.831 0.740 0.297
H -1.989 -0.977 1.986
H -0.750 1.644 2.966
H -1.040 0.099 3.939

Bond lengths, start to saddle to product (Å; atoms in order): C6-C8 1.50, 2.60, 2.51; C7-H19 1.08, 1.16, 2.13; C6-H19 2.20, 1.66, 1.09


COC(=O)CC(O)C(C)C → C=C(O)OC.CC(C)C=O

Reactant (Å):
C 0.305 -0.210 -0.632
C -0.417 0.398 0.563
O -0.453 -0.015 -1.813
C 1.677 0.408 -0.870
C 2.570 0.314 0.363
C 2.353 -0.266 -2.058
C -1.796 -0.171 0.754
O -2.348 -0.940 0.000
O -2.365 0.281 1.877
C -3.700 -0.189 2.104
H 0.437 -1.286 -0.449
H -0.518 1.478 0.430
H 0.133 0.240 1.490
H -1.292 -0.465 -1.669
H 1.510 1.462 -1.112
H 3.570 0.676 0.127
H 2.665 -0.723 0.692
H 2.197 0.903 1.199
H 1.726 -0.220 -2.944
H 3.307 0.212 -2.277
H 2.550 -1.316 -1.831
H -3.708 -1.270 2.196
H -4.345 0.103 1.280
H -4.019 0.280 3.026

Transition state (Å), 201 kJ/mol above it:
C 0.247 -0.282 -0.683
C -0.628 1.250 0.546
O -0.563 -0.333 -1.651
C 1.632 0.301 -0.885
C 2.462 0.267 0.389
C 2.307 -0.518 -1.988
C -1.802 0.539 0.703
O -2.525 0.128 -0.294
O -2.156 0.136 1.919
C -3.222 -0.818 2.000
H 0.201 -1.067 0.090
H -0.556 1.902 -0.309
H -0.092 1.516 1.443
H -1.830 -0.086 -1.064
H 1.518 1.326 -1.241
H 3.469 0.633 0.194
H 2.550 -0.758 0.755
H 2.029 0.873 1.181
H 1.723 -0.484 -2.904
H 3.305 -0.129 -2.184
H 2.407 -1.562 -1.684
H -2.947 -1.743 1.501
H -4.127 -0.419 1.551
H -3.367 -0.987 3.060

Product (Å), at 153 kJ/mol:
C 0.448 0.294 -1.085
C -1.115 1.397 1.820
O -0.500 0.940 -1.482
C 1.829 0.361 -1.661
C 2.797 0.778 -0.554
C 2.196 -1.012 -2.221
C -2.042 0.479 1.522
O -2.463 0.143 0.289
O -2.685 -0.196 2.495
C -3.194 -1.480 2.149
H 0.322 -0.397 -0.231
H -0.703 2.023 1.046
H -0.846 1.561 2.849
H -1.881 0.558 -0.374
H 1.818 1.104 -2.457
H 3.813 0.815 -0.945
H 2.777 0.058 0.266
H 2.547 1.758 -0.152
H 1.534 -1.302 -3.037
H 3.218 -1.000 -2.595
H 2.134 -1.775 -1.443
H -2.400 -2.121 1.763
H -3.987 -1.407 1.411
H -3.581 -1.895 3.074

Bond lengths, start to saddle to product (Å; atoms in order): C1-C2 1.52, 2.15, 3.48; O3-H14 0.96, 1.42, 1.81; O8-H14 2.03, 1.06, 0.97


CCC(O)CO → C/C=C/CO.O (loss of water)

Reactant (Å):
C 0.199 -0.080 -1.819
O -0.140 1.250 -2.151
C 0.400 -0.249 -0.322
O 1.406 0.674 0.113
C -0.850 0.043 0.482
C -0.660 -0.205 1.970
H 1.114 -0.387 -2.340
H -0.615 -0.715 -2.166
H 0.465 1.811 -1.656
H 0.729 -1.275 -0.124
H 2.261 0.355 -0.182
H -1.141 1.077 0.299
H -1.654 -0.585 0.092
H -1.569 0.020 2.523
H 0.142 0.418 2.362
H -0.401 -1.247 2.162

Transition state (Å), 291 kJ/mol above it:
C 0.310 -0.438 -1.795
O -0.370 0.681 -2.290
C 0.348 -0.452 -0.298
O 1.065 1.531 -0.164
C -0.718 -0.024 0.507
C -0.827 -0.507 1.936
H 1.327 -0.504 -2.185
H -0.235 -1.331 -2.118
H 0.046 1.421 -1.815
H 1.198 -0.935 0.168
H 1.838 2.105 -0.086
H -0.090 1.067 0.491
H -1.643 0.174 -0.028
H -1.421 0.181 2.532
H 0.158 -0.578 2.394
H -1.299 -1.488 1.992

Product (Å), at 34 kJ/mol:
C 0.398 -0.566 -1.708
O -0.537 0.374 -2.184
C 0.291 -0.853 -0.236
O 0.889 2.302 -0.591
C -0.662 -0.378 0.566
C -0.777 -0.698 2.024
H 1.421 -0.248 -1.936
H 0.225 -1.489 -2.264
H -0.246 1.238 -1.870
H 1.053 -1.513 0.170
H 0.772 3.160 -0.180
H 0.735 1.657 0.106
H -1.426 0.256 0.130
H -0.762 0.207 2.634
H 0.035 -1.344 2.352
H -1.722 -1.202 2.233

Changing bonds at start, saddle and product (Å; atoms numbered as listed): C3-O4 1.43, 2.11, 3.23; C5-H12 1.09, 1.26, 2.51; O4-H12 2.59, 1.41, 0.96